Loss of fluoromethane, calculated (gas phase, no zero-point energy; products apart; closed-shell steps only; ±0.6 kcal/mol)

(barrier, reaction energy; kcal/mol)
C=C(C#N)C(C)(F)OC>>C=C(C#N)C(C)=O.CF  78.2  10.6
OC(O)(O)CF>>CF.O=C(O)O  81.5  -3.7
OC(O)CF>>CF.O=CO  86.1  2.3
OC(O)(CF)CCF>>CF.O=C(O)CCF  86.4  2.2
CC(=O)C(O)(O)CF>>CC(=O)C(=O)O.CF  93.1  4.3
CN1C(F)(F)C1(C)CO>>CC1(CO)N=C1F.CF  99.8  34.5
C=C(C)C(F)Br>>C=C=CBr.CF  122.6  42.8